Easiest reactions found, calculated (gas phase, electronic energies; products apart; from a machine-learned potential, ±0.6 kcal/mol)

C=C=NO/C(C)=N/C
→ CC(=O)N(C)CC#N: reaction energy -79.3 kcal/mol   barrier 14.2 kcal/mol  ([3,3] sigmatropic shift)


C=NC(N)(C=C=O)/N=C(\O)S
→ C=NC(N)(C=C=O)NC(O)=S: reaction energy -6.7 kcal/mol   barrier 29.9 kcal/mol  ([1,3] hydrogen shift)
→ C=N.N=C(C=C=O)/N=C(\O)S: reaction energy 7.8 kcal/mol   barrier 54.1 kcal/mol


CNCC(C)=C=CBr
→ Br.C#CC(=C)CNC: reaction energy 19.9 kcal/mol   barrier 48.1 kcal/mol  (loss of hydrogen bromide)
→ C=NC.CC#CCBr: reaction energy 19.0 kcal/mol   barrier 48.5 kcal/mol
→ C=NC.CC=C=CBr: reaction energy 21.5 kcal/mol   barrier 100.4 kcal/mol